[3,3] sigmatropic shift, calculated (gas phase, no zero-point energy; closed-shell steps only)

barrier in kJ/mol
C=N[C@@H](C)SC(=C)[C@@H](O)CO | C/C=N/CCC(=S)C(O)CO | 87 ± 3
C=CC(C=C)OC=N | C=C/C=C/CNC=O | 149 ± 2
C=CC(OC=N)c1ccc(C(F)(F)F)cc1 | O=CNC/C=C/c1ccc(C(F)(F)F)cc1 | 154 ± 5
C=CC(C#N)OC=N | N#C/C=C\CNC=O | 159 ± 2
C=CC(C)OC=N | C/C=C/CNC=O | 159 ± 2
C=CC(OC=N)c1ccco1 | C=C/C=C1\OC=CC1NC=O | 162 ± 3
C=CC(OC=N)C(=C)C | C=C/C=C(/C)CNC=O | 163 ± 3
C=CC(OC=N)OC(F)(F)F | O=CNC/C=C/OC(F)(F)F | 183 ± 3
C=CC(OC=N)OC(C)=O | CC(=O)OC/C=C\OC=N | 188 ± 3
C=C1CN2C(=O)C2C1=O | C=C1COC2=NC2C1=O | 243 ± 3